Calculated reaction energies (gas phase, electronic energies; products apart; closed-shell steps only; machine-learned potential, ±0.6 kcal/mol)

reaction, reaction energy (kcal/mol)
CC(=N)OC(=N)F -> CC(N)=O.N#CF | 17.3
CC(=N)OC(=N)F -> CC#N.NC(=O)F | -16.6
CC(=N)OC(=N)F -> CC(=O)NC(=N)F | -17.9
CC(=N)OC(=N)F -> C=C=N.NC(=O)F | 11.3
CC(C)=NC(C)Br -> Br.C=C(C)/N=C/C | 20.5
CC(C)=NC(C)Br -> CC(C)=NCCBr | 2.6
CC(C)=NC(C)Br -> C=C(C)NC(C)Br | 0.1
CC(C)=NC(C)Br -> C=C(C)/N=C(/C)Br.[H][H] | 31.5
CC(C)=NC(C)Br -> C.C=C(C)/N=C/Br | 24.2
CCC(O)/N=C(/C)O -> CC/C=N/C(C)=O.O | 10.4
CCC(O)/N=C(/C)O -> CC(=N)O.CCC=O | 12.7
CCC(O)/N=C(/C)O -> CC.CC(=O)/N=C/O | 8.7
CCC(O)/N=C(/C)O -> C=C.CC(O)/N=C\O | 32.1
CO[C@@]1(Cl)[C@H]2[C@H](C)N21 -> C/C=C/N=C(\Cl)OC | -37.5
CO[C@@]1(Cl)[C@H]2[C@H](C)N21 -> C[CH-][N+]1=CC1(Cl)OC | 29.6
CO[C@@]1(Cl)[C@H]2[C@H](C)N21 -> CO[C@@H]1C(Cl)=N[C@H]1C | -20.5
CO[C@@]1(Cl)[C@H]2[C@H](C)N21 -> C=C[C@H]1N[C@@]1(Cl)OC | -13.4
CC(O)C(C)(C)N(C)OCO -> C=O.CC(O)C(C)(C)N(C)O | 21.4
CC(O)C(C)(C)N(C)OCO -> C=CO.CN=C(C)C.OCO | 3.3
CC(O)C(C)(C)N(C)OCO -> C/N=C(\C)C(C)O.COCO | -11.7
CP1CC[C@@H](O)[C@H]1Br -> Br.CP1CCC(=O)C1 | 5.1
CP1CC[C@@H](O)[C@H]1Br -> C[C@H]1[C@H](O)CCP1Br | -15.7
CP1CC[C@@H](O)[C@H]1Br -> CP1CC=CC1Br.O | 11.5
CP1CC[C@@H](O)[C@H]1Br -> CP1CCC([OH2+])[C-]1Br | 80.8
CP1CC[C@@H](O)[C@H]1Br -> CP(CBr)CCC=O | 10.0
CC1=C2OCCN1CS2 -> C=C.CC1=NCSC1=O | -68.4
CCN(N)CC(N)=C(N)N -> CCN(N)C/C(N)=C(\[NH-])[NH3+] | 36.0
CCN(N)CC(N)=C(N)N -> CC(N)=C(N)N.CCN=N | 12.2
CCN(N)CC(N)=C(N)N -> CCN(C)N.N=C=C(N)N | 40.2